Calculated reactions, lowest barriers found (electronic energies, gas phase; machine-learned potential, ±0.4 kcal/mol)

{
  "reactant": "NC=C=NCCl",
  "reactions_kcal_mol": [
    {
      "product": "C=N/C(Cl)=C/N",
      "reaction_energy": -19.3,
      "barrier": 32.0,
      "type": "[1,3] shift of a group"
    },
    {
      "product": "[CH2-][N+]#CC(N)Cl",
      "reaction_energy": 14.9,
      "barrier": 32.6,
      "type": "[1,4] shift of a group"
    },
    {
      "product": "N=C/C=N/CCl",
      "reaction_energy": -14.4,
      "barrier": 51.7,
      "type": "[1,3] hydrogen shift"
    },
    {
      "product": "N/C=C\\N=C\\Cl",
      "reaction_energy": -20.1,
      "barrier": 65.1,
      "type": "[1,3] hydrogen shift"
    }
  ]
}